Isomers, calculated energies in kcal/mol (gas phase, electronic energies; best shapes found; machine-learned potential)

| isomer | energy |
|---|---|
| O=C1Nc2occc2C1C(F)F | 0.0 |
| C#C[C@@H]1C(=O)NC(=O)[C@@H]1C(F)F | 6.8 ± 0.8 |
| C#CCC(C(=O)N=C=O)C(F)F | 21.2 ± 0.8 |
| O=C1C=C=CO/C(=C\C(F)F)N1 | 50.9 ± 0.8 |
| O=C1N[C@H]2OC=C=C2[C@H]1C(F)F | 62.9 ± 0.8 |

| isomer | energy |
|---|---|
| C=C(C)C(F)(Cl)Cl | 0.0 |
| C=CCC(F)(Cl)Cl | 1.2 ± 0.5 |
| FC1CCC1(Cl)Cl | 2.8 ± 0.5 |
| FCCC=C(Cl)Cl | 3.0 ± 0.5 |
| FC(Cl)(Cl)C1CC1 | 6.2 ± 0.5 |
| F[C-]([Cl+]Cl)C1CC1 | 62.5 ± 0.5 |

| isomer | energy |
|---|---|
| C#CC/N=C(/O)C=O | 0.0 |
| C=C=CC(C#N)OO | 52.1 ± 0.6 |
| C#CCN=C=COO | 90.5 ± 0.6 |

| isomer | energy |
|---|---|
| CN(C)[C@@H]1C(=O)NC(=O)[C@@H]1Cl | 0.0 |
| CN(C)[C@@H]1C(O)=NC(=O)[C@@H]1Cl | 15.7 ± 0.8 |
| CN(C)C(CCl)C(=O)N=C=O | 15.9 ± 0.8 |

| isomer | energy |
|---|---|
| C=CC1=CC(C)=CCC1=O | 0.0 |
| C=CC1=CC(=C)CCC1=O | 1.7 ± 0.4 |
| C=C=C1C=C(C)CCC1=O | 15.5 ± 0.4 |
| CC1=CCC(=O)C2=C(C)C12 | 41.4 ± 0.4 |
| C=C1CCC(=O)C2=C(C)C12 | 42.5 ± 0.4 |
| C=C=C1[C@@H]2C(=C)CC[C@]12O | 54.9 ± 0.4 |

| isomer | energy |
|---|---|
| CC1=CC(C)=C(C)C1 | 0.0 |
| C=C1CC(C)=CC1C | 7.1 ± 0.3 |
| CC1=C[C@@]2(C)C[C@H]2C1 | 12.6 ± 0.3 |
| CC1=C[C@@H](C)[C@@H]2C[C@H]12 | 13.3 ± 0.3 |

| isomer | energy |
|---|---|
| C/C(=C\C=O)C(F)Cl | 0.0 |
| CC(=C\F)/C(Cl)=C/O | 4.5 ± 0.6 |
| CC(=C=CO)C(F)Cl | 22.6 ± 0.6 |

| isomer | energy |
|---|---|
| C=CC[C@@H]1C(=O)NC(=O)[C@H]1CC(=O)O | 0.0 |
| C=CC[C@@H]1C(=O)N=C(O)[C@H]1CC(=O)O | 18.7 ± 1.0 |
| C=CCOC1=CC(CC(=O)O)C(=O)N1 | 35.0 ± 1.0 |
| C=CCC1C(=O)NC2=C1CC(O)(O)O2 | 43.4 ± 1.0 |

| isomer | energy |
|---|---|
| C1CC(C2=NC2)=NO1 | 0.0 |
| N#CCN1[C]CCO1 | 3.6 ± 0.6 |
| C/C=C(\N=O)C1=NC1 | 24.6 ± 0.6 |
| C1=NC/1=C1\CCON1 | 31.2 ± 0.6 |
| C=CC(N=O)C1=NC1 | 32.7 ± 0.6 |

| isomer | energy |
|---|---|
| CCSN([O-])/C(CC)=[NH+]/C | 0.0 |
| CCSC(CC)(N=O)NC | 5.4 ± 0.7 |
| CCS[C@@]1(NC)[C@@H](C)N1O | 12.4 ± 0.7 |